Computed reactant, transition state and product (gas phase, no zero-point energy; ±0.7 kcal/mol)

F[C@@]1(OCS)SOC[C@H]1Cl → C=S.O[C@]1(F)SOC[C@H]1Cl

Start (Å)
F 1.10 1.56 -0.07
C 0.37 0.40 -0.06
O 0.21 -0.03 1.23
C -0.45 0.90 2.08
S -1.38 0.04 3.35
S -1.19 0.73 -0.99
O -1.07 -0.69 -1.85
C 0.30 -0.84 -2.19
C 1.03 -0.75 -0.86
Cl 2.77 -0.52 -1.07
H -1.11 1.53 1.49
H 0.29 1.52 2.59
H -2.36 -0.38 2.53
H 0.42 -1.82 -2.65
H 0.63 -0.05 -2.86
H 0.88 -1.65 -0.28

Saddle point (Å), 48.7 kcal/mol above the start
F 1.15 1.42 -0.27
C 0.31 0.38 -0.08
O 0.31 0.17 1.32
C -0.44 1.26 2.24
S -1.52 0.16 3.07
S -1.30 0.75 -0.84
O -1.33 -0.66 -1.73
C 0.02 -0.95 -2.10
C 0.77 -0.91 -0.78
Cl 2.52 -0.98 -0.98
H -0.88 1.95 1.52
H 0.38 1.72 2.79
H -0.45 -0.50 1.75
H 0.03 -1.94 -2.56
H 0.41 -0.20 -2.79
H 0.46 -1.75 -0.17

Product (Å), +16.2 kcal/mol from the start
F 1.30 1.16 -0.65
C 0.50 0.13 -0.26
O 0.60 0.09 1.11
C -1.08 1.90 3.01
S -2.04 0.78 3.67
S -1.20 0.39 -0.89
O -1.16 -0.88 -1.97
C 0.21 -1.12 -2.32
C 0.93 -1.16 -0.99
Cl 2.67 -1.30 -1.16
H -1.40 2.48 2.15
H -0.09 2.11 3.39
H -0.22 -0.27 1.47
H 0.24 -2.07 -2.85
H 0.60 -0.32 -2.95
H 0.57 -2.00 -0.40

Bond lengths, start to saddle to product (Å; atoms in order): O3-C4 1.43, 1.61, 3.11; S5-H13 1.34, 1.82, 3.04; O3-H13 2.90, 1.11, 0.96